Computed reactions, easiest found (electronic energies, gas phase; reactants and products apart; closed-shell steps only; machine-learned potential)

From CC(C)C#COC1C=N1
- CC(C)C(=C=O)C1C=N1: barrier 21.4 ± 0.6 kcal/mol, ΔE -37.3 ± 0.6 kcal/mol
- CC(C)C(=C=O)N1C=C1: barrier 33.6 ± 0.6 kcal/mol, ΔE 6.0 ± 0.6 kcal/mol

From O[C@H]1C[C@](F)(Br)[C@H]1O
- Br.O[C@H]1C=C(F)[C@H]1O: barrier 58.5 ± 0.6 kcal/mol, ΔE 24.0 ± 0.6 kcal/mol
- O.O[C@H]1C=C[C@]1(F)Br: barrier 65.3 ± 0.6 kcal/mol, ΔE 18.8 ± 0.6 kcal/mol
- F.O[C@H]1C=C(Br)[C@H]1O: barrier 66.2 ± 0.6 kcal/mol, ΔE 17.4 ± 0.6 kcal/mol
- C[C@](F)(Br)[C@@H](O)C=O: barrier 78.6 ± 0.6 kcal/mol, ΔE -13.1 ± 0.6 kcal/mol

From CCN1CBCC(O)O1
- C=NCC.OC1CBO1: barrier 28.2 ± 0.6 kcal/mol, ΔE -29.0 ± 0.6 kcal/mol
- CCN1CBC=CO1.O: barrier 49.0 ± 0.6 kcal/mol, ΔE 9.6 ± 0.6 kcal/mol
- CC/N=C/BCC(O)O: barrier 51.9 ± 0.7 kcal/mol, ΔE -27.3 ± 0.7 kcal/mol
- CCN(O)CBCC=O: barrier 55.2 ± 0.7 kcal/mol, ΔE 6.5 ± 0.6 kcal/mol
- C/C=N/CBCC(O)O: barrier 55.6 ± 0.6 kcal/mol, ΔE -28.0 ± 0.6 kcal/mol
- C/C=N/C[BH-]1CC(O)[OH+]1: barrier 57.1 ± 0.6 kcal/mol, ΔE -29.0 ± 0.6 kcal/mol

From CC(C)=C(C=O)CCC(N)=O
- CC1(C)OC(=N)CCC1C=O: barrier 66.7 ± 0.8 kcal/mol, ΔE 9.0 ± 0.8 kcal/mol
- CC1(C)OC(N)=CCC1C=O: barrier 73.6 ± 0.8 kcal/mol, ΔE 13.1 ± 0.8 kcal/mol
- CC(C)[C@]1(C=O)C[C@@H]1C(N)=O: barrier 74.5 ± 2.1 kcal/mol, ΔE 7.1 ± 0.8 kcal/mol
- CC(C)=C(C=O)CC=C=O.N: barrier 77.5 ± 0.8 kcal/mol, ΔE 40.4 ± 0.8 kcal/mol
- CC(C)C1(C=O)CCC(=O)N1: barrier 79.2 ± 0.8 kcal/mol, ΔE -6.9 ± 0.8 kcal/mol
- CC(C)=C(C=O)CCC(=N)O: barrier 85.9 ± 0.8 kcal/mol, ΔE 11.8 ± 0.8 kcal/mol
- CCC(C=O)=C(C)C.N=C=O: barrier 90.0 ± 0.8 kcal/mol, ΔE 17.8 ± 0.8 kcal/mol

From C=CP1CC1O.S=C(Br)C1CP1
- C[C@H](S/C(Br)=C1\CP1)P1C[C@H]1O: barrier 31.6 ± 0.8 kcal/mol, ΔE -10.3 ± 0.8 kcal/mol
- C[C@@H](P1C[C@H]1C(=S)Br)P1C[C@H]1O: barrier 38.1 ± 0.8 kcal/mol, ΔE -28.6 ± 0.8 kcal/mol
- C[C@H](P1C[C@H]1C(=S)Br)P1C[C@H]1O: barrier 38.3 ± 0.9 kcal/mol, ΔE -28.1 ± 0.8 kcal/mol

From CC[C@](C)(S)C[C@](O)(F)C#N
- CCC(C)(S)CC(=O)C#N.F: barrier 48.4 ± 0.8 kcal/mol, ΔE 8.4 ± 0.8 kcal/mol
- CC[C@@]1(C)C[C@](O)(F)C(=N)S1: barrier 60.9 ± 0.8 kcal/mol, ΔE -15.9 ± 0.8 kcal/mol
- CC[C@@]1(C)C[C@](O)(F)[C]NS1: barrier 63.3 ± 0.8 kcal/mol, ΔE 36.5 ± 0.8 kcal/mol
- CCC(C)(S)/C=C(\O)C#N.F: barrier 64.2 ± 0.8 kcal/mol, ΔE 15.2 ± 0.8 kcal/mol
- CC(O)(F)C#N.CCC(C)=S: barrier 80.6 ± 0.8 kcal/mol, ΔE 16.5 ± 0.8 kcal/mol
- CC[C@H](CS)C[C@](O)(F)C#N: barrier 80.9 ± 0.8 kcal/mol, ΔE 2.4 ± 0.8 kcal/mol
- CCC(C)(S)/C=C(\F)C#N.O: barrier 83.5 ± 0.8 kcal/mol, ΔE 20.5 ± 0.8 kcal/mol
- CC.CC(=S)CC(O)(F)C#N: barrier 88.9 ± 2.2 kcal/mol, ΔE 19.9 ± 0.8 kcal/mol
- CC[C@@]1(S)CC(=N)[C@@](O)(F)C1: barrier 91.5 ± 0.8 kcal/mol, ΔE -7.4 ± 0.8 kcal/mol

From CNC(C)(C=C=C=O)N=N
- CN1[C@H](C=C=O)[C@@]1(C)N=N: barrier 47.4 ± 0.7 kcal/mol, ΔE -6.3 ± 0.7 kcal/mol
- CN1C(O)=C=CC1(C)N=N: barrier 59.2 ± 0.7 kcal/mol, ΔE 2.4 ± 0.7 kcal/mol
- C#CC=O.C=C(N=N)NC: barrier 60.7 ± 0.7 kcal/mol, ΔE 27.6 ± 0.7 kcal/mol

From CC(F)=C=S.Cc1c[nH]sc1=O
- C/C(F)=C(\[S-])C1(C)C=[NH+]SC1=O: barrier 13.6 ± 0.8 kcal/mol, ΔE 11.9 ± 0.8 kcal/mol
- C[C@@](F)(C=S)[C@@]1(C)C=NSC1=O: barrier 34.3 ± 0.9 kcal/mol, ΔE -30.6 ± 0.8 kcal/mol

From C=C(O)O[C@H]1C[C@@H]1C
- C=C=O.C[C@H]1C[C@@H]1O: barrier 45.9 ± 0.3 kcal/mol, ΔE 14.9 ± 0.3 kcal/mol
- CC(=O)O[C@H]1C[C@@H]1C: barrier 49.1 ± 0.3 kcal/mol, ΔE -24.9 ± 0.3 kcal/mol
- C=CC(C)CC(=O)O: barrier 49.5 ± 0.4 kcal/mol, ΔE -39.7 ± 0.3 kcal/mol
- CC(=O)O.CC1C=C1: barrier 52.0 ± 0.3 kcal/mol, ΔE 15.1 ± 0.3 kcal/mol
- CC(=O)O.CC1=CC1: barrier 52.1 ± 0.4 kcal/mol, ΔE 11.7 ± 0.3 kcal/mol
- C=C(O)O.CC1=CC1: barrier 86.6 ± 0.3 kcal/mol, ΔE 38.6 ± 0.3 kcal/mol
- C=C(O)O.CC1C=C1: barrier 87.0 ± 0.3 kcal/mol, ΔE 42.1 ± 0.3 kcal/mol

From COC#CCC(C)=O
- COc1ccc(C)o1: barrier 52.2 ± 0.3 kcal/mol, ΔE -39.4 ± 0.3 kcal/mol
- COC1=C=CC(C)O1: barrier 56.1 ± 0.3 kcal/mol, ΔE 11.1 ± 0.3 kcal/mol
- C=C=C(OC)C(C)=O: barrier 60.5 ± 0.4 kcal/mol, ΔE -9.4 ± 0.3 kcal/mol
- COC=C1CC(=O)C1: barrier 64.7 ± 2.0 kcal/mol, ΔE -14.7 ± 0.3 kcal/mol
- C=C(O)CC#COC: barrier 69.9 ± 0.3 kcal/mol, ΔE 11.2 ± 0.3 kcal/mol

From C=C(N)C(=C)F.CCOC1=CP1
- CCO[C@]12CC(F)=C(N)C[C@H]1P2: barrier 19.9 ± 0.8 kcal/mol, ΔE -59.7 ± 0.9 kcal/mol
- C=C(N)[C@](C)(F)[C@H]1P=C1OCC: barrier 20.8 ± 0.8 kcal/mol, ΔE -38.1 ± 0.8 kcal/mol
- C=C(F)C(=N)CC1(OCC)CP1: barrier 26.2 ± 0.8 kcal/mol, ΔE -40.8 ± 0.8 kcal/mol
- C/C(F)=C(/N)CCCOC1=CP1: barrier 60.2 ± 2.2 kcal/mol, ΔE -22.6 ± 0.8 kcal/mol

From C=CSN(OCNC)PO
- CC=S.CNCO/N=P/O: barrier 26.4 ± 0.7 kcal/mol, ΔE 3.4 ± 0.7 kcal/mol
- C=CSN=[PH](O)OCNC: barrier 29.4 ± 2.1 kcal/mol, ΔE -52.8 ± 0.7 kcal/mol
- C=CSN(O)PO.C=NC: barrier 44.4 ± 0.7 kcal/mol, ΔE 17.5 ± 0.7 kcal/mol
- CNCON1POC(C)S1: barrier 56.7 ± 0.7 kcal/mol, ΔE -12.5 ± 0.7 kcal/mol